Calculated reactions, lowest barriers found (gas phase, electronic energies; reactants and products apart; closed-shell steps only)

reactant: C#CP(C)C.O
product: CP(C)/C=C/O
barrier: 221 ± 2 kJ/mol
reaction energy: -112 ± 2 kJ/mol

reactant: C#CP(C)C.O
product: C=C(O)P(C)C
barrier: 227 ± 2 kJ/mol
reaction energy: -105 ± 2 kJ/mol

reactant: C#CP(C)C.O
product: C.C#CP(C)O
barrier: 319 ± 2 kJ/mol
reaction energy: -32 ± 2 kJ/mol

* * *

reactant: C#CC1CO1.CN(C)C
product: C#CC(C[O-])[N+](C)(C)C
barrier: 173 ± 3 kJ/mol
reaction energy: 32 ± 3 kJ/mol

* * *

reactant: CCC/C=C(\N)CC
product: C=C.C=CC(N)CC
barrier: 274 ± 2 kJ/mol
reaction energy: 135 ± 2 kJ/mol

reactant: CCC/C=C(\N)CC
product: CCCCC(=N)CC
barrier: 286 ± 2 kJ/mol
reaction energy: -11 ± 2 kJ/mol

reactant: CCC/C=C(\N)CC
product: C=CC(=N)CC.CC
barrier: 296 ± 2 kJ/mol
reaction energy: 76 ± 2 kJ/mol

reactant: CCC/C=C(\N)CC
product: CCCCC1(N)CC1
barrier: 342 ± 2 kJ/mol
reaction energy: 49 ± 2 kJ/mol

reactant: CCC/C=C(\N)CC
product: CCC#CCCC.N
barrier: 479 ± 9 kJ/mol
reaction energy: 122 ± 2 kJ/mol

* * *

reactant: CC(C)=C1CC[SiH2]1
product: CC(C)=CC1C[SiH2]1
barrier: 306 ± 2 kJ/mol
reaction energy: 60 ± 2 kJ/mol

reactant: CC(C)=C1CC[SiH2]1
product: C=C(C)C(=[SiH2])CC
barrier: 327 ± 9 kJ/mol
reaction energy: 92 ± 2 kJ/mol

reactant: CC(C)=C1CC[SiH2]1
product: CC(C)[C@]12C[C@@H]1[SiH2]2
barrier: 384 ± 2 kJ/mol
reaction energy: 99 ± 2 kJ/mol

* * *

reactant: C[Si](C)(C)C(=O)CCC(=O)CN
product: C[Si](C)(C)C1=CCC(O)(CN)O1
barrier: 179 ± 4 kJ/mol
reaction energy: -9 ± 4 kJ/mol

reactant: C[Si](C)(C)C(=O)CCC(=O)CN
product: C[Si](C)(C)C1(O)CC=C(CN)O1
barrier: 179 ± 4 kJ/mol
reaction energy: 29 ± 4 kJ/mol

reactant: C[Si](C)(C)C(=O)CCC(=O)CN
product: C[Si](C)(C)C(=O)CC/C(O)=C\N
barrier: 288 ± 4 kJ/mol
reaction energy: 46 ± 4 kJ/mol

reactant: C[Si](C)(C)C(=O)CCC(=O)CN
product: C[SiH](C)C.O=C1CCC(=O)NC1
barrier: 290 ± 4 kJ/mol
reaction energy: -13 ± 4 kJ/mol

reactant: C[Si](C)(C)C(=O)CCC(=O)CN
product: CCC(=O)CNC(=O)[Si](C)(C)C
barrier: 290 ± 4 kJ/mol
reaction energy: -66 ± 4 kJ/mol

reactant: C[Si](C)(C)C(=O)CCC(=O)CN
product: C=N.C[Si](C)(C)C(=O)CCC=O
barrier: 406 ± 9 kJ/mol
reaction energy: 121 ± 4 kJ/mol

reactant: C[Si](C)(C)C(=O)CCC(=O)CN
product: C=CC(=O)CN.C[Si](C)(C)C=O
barrier: 480 ± 4 kJ/mol
reaction energy: 142 ± 4 kJ/mol

* * *

reactant: C#CCC#N.P
product: C=C(P)CC#N
barrier: 207 ± 2 kJ/mol
reaction energy: -174 ± 2 kJ/mol

reactant: C#CCC#N.P
product: C#CCC(=N)P
barrier: 224 ± 2 kJ/mol
reaction energy: -31 ± 2 kJ/mol

reactant: C#CCC#N.P
product: C=C=CP.[C-]#[NH+]
barrier: 247 ± 2 kJ/mol
reaction energy: 59 ± 2 kJ/mol

* * *

reactant: C#CCC#N.C=COC
product: C#CC=C=NCCOC
barrier: 199 ± 3 kJ/mol
reaction energy: 21 ± 3 kJ/mol

* * *

reactant: C[C@]12S[C@H]1CC2=O
product: C=CSC(C)=C=O
barrier: 161 ± 2 kJ/mol
reaction energy: 30 ± 2 kJ/mol

reactant: C[C@]12S[C@H]1CC2=O
product: CC1=C(S)CC1=O
barrier: 198 ± 9 kJ/mol
reaction energy: -15 ± 2 kJ/mol

reactant: C[C@]12S[C@H]1CC2=O
product: CC1=CCC(=O)S1
barrier: 234 ± 9 kJ/mol
reaction energy: -121 ± 2 kJ/mol

reactant: C[C@]12S[C@H]1CC2=O
product: CC1(S)C=CC1=O
barrier: 257 ± 2 kJ/mol
reaction energy: 19 ± 2 kJ/mol

reactant: C[C@]12S[C@H]1CC2=O
product: C=C1C(=O)CC1S
barrier: 266 ± 2 kJ/mol
reaction energy: 22 ± 2 kJ/mol

reactant: C[C@]12S[C@H]1CC2=O
product: CC1CC(=O)C1=S
barrier: 291 ± 9 kJ/mol
reaction energy: 10 ± 2 kJ/mol

reactant: C[C@]12S[C@H]1CC2=O
product: C[C@]12S[C@H]1C=C2O
barrier: 354 ± 2 kJ/mol
reaction energy: 107 ± 2 kJ/mol